Computed reactions, easiest found (electronic energies, gas phase; relative to separate molecules; products apart, ions in contact; machine-learned potential, ±0.04 eV)

{
 "reactant": "C=[N+](C)[O-].O=C(CO)OP(=O)(O)O",
 "reactions_ev": [
  {
   "product": "CN1COP(O)(O)(OC(=O)CO)O1",
   "reaction_energy": -0.44,
   "barrier": 0.42,
   "type": "[3+2] cycloaddition"
  },
  {
   "product": "C=NO.COP(=O)(O)OC(=O)CO",
   "reaction_energy": 0.03,
   "barrier": 2.33
  }
 ]
}


{
 "reactant": "C=[N+](C)[O-].N#CCCC(=O)OP(=O)(O)O",
 "reactions_ev": [
  {
   "product": "CN1CN=C(CCC(=O)OP(=O)(O)O)O1",
   "reaction_energy": -1.05,
   "barrier": 0.59,
   "type": "[3+2] cycloaddition"
  },
  {
   "product": "C=[N+](C)OC(=O)CCC#N.O=P([O-])(O)O",
   "reaction_energy": 0.41,
   "barrier": 0.6,
   "type": "substitution at carbon"
  }
 ]
}


{
 "reactant": "CC(=O)OP(=O)(O)O.O=[O+][O-]",
 "reactions_ev": [
  {
   "product": "CC1(OP(=O)(O)O)OOOO1",
   "reaction_energy": 0.75,
   "barrier": 1.21,
   "type": "[3+2] cycloaddition"
  },
  {
   "product": "CC(=O)OP1(O)(O)OOOO1",
   "reaction_energy": 0.8,
   "barrier": 1.3,
   "type": "[3+2] cycloaddition"
  }
 ]
}


{
 "reactant": "CC(=O)OP(=O)(O)O.O=COO",
 "reactions_ev": [
  {
   "product": "CC(=O)OP(=O)(O)OC(O)OO",
   "reaction_energy": -0.04,
   "barrier": 0.53,
   "type": "addition"
  },
  {
   "product": "CC(O)(OOC=O)OP(=O)(O)O",
   "reaction_energy": -0.19,
   "barrier": 1.57,
   "type": "addition"
  }
 ]
}


{
 "reactant": "C=P.O=C(CC(F)F)OP(=O)(O)O",
 "reactions_ev": [
  {
   "product": "CPO/C(=C\\C(F)F)OP(=O)(O)O",
   "reaction_energy": -0.4,
   "barrier": 1.24,
   "type": "addition"
  },
  {
   "product": "CPOP(=O)(O)OC(=O)CC(F)F",
   "reaction_energy": -1.48,
   "barrier": 1.25,
   "type": "addition"
  },
  {
   "product": "C=POC(CC(F)F)OP(=O)(O)O",
   "reaction_energy": -0.69,
   "barrier": 2.07,
   "type": "addition"
  },
  {
   "product": "O=C(CC(F)F)OP(O)(O)(O)C=P",
   "reaction_energy": 0.77,
   "barrier": 2.54,
   "type": "addition"
  }
 ]
}


{
 "reactant": "C=P.CC(=O)OP(=O)(O)O",
 "reactions_ev": [
  {
   "product": "CPOP(=O)(O)OC(C)=O",
   "reaction_energy": -1.51,
   "barrier": 0.47,
   "type": "addition"
  },
  {
   "product": "C=C(OPC)OP(=O)(O)O",
   "reaction_energy": -0.4,
   "barrier": 1.36,
   "type": "addition"
  },
  {
   "product": "C=PO[PH](O)(O)OC(C)=O",
   "reaction_energy": 0.42,
   "barrier": 1.78,
   "type": "addition"
  },
  {
   "product": "C=PP(O)(O)(O)OC(C)=O",
   "reaction_energy": 1.31,
   "barrier": 2.12,
   "type": "addition"
  },
  {
   "product": "CC(=O)OP(=O)(O)OCP",
   "reaction_energy": -0.45,
   "barrier": 2.31,
   "type": "addition"
  }
 ]
}


{
 "reactant": "C=P.O=C(CCO)OP(=O)(O)O",
 "reactions_ev": [
  {
   "product": "CPOCCC(=O)OP(=O)(O)O",
   "reaction_energy": -1.49,
   "barrier": 1.27,
   "type": "addition"
  },
  {
   "product": "CPOP(=O)(O)OC(=O)CCO",
   "reaction_energy": -1.43,
   "barrier": 1.37,
   "type": "addition"
  },
  {
   "product": "C=PO[PH](O)(O)OC(=O)CCO",
   "reaction_energy": 0.35,
   "barrier": 1.76,
   "type": "addition"
  }
 ]
}


{
 "reactant": "CC(=O)OP(=O)(O)O.CN(C)C",
 "reactions_ev": [
  {
   "product": "CC=O.CN(C)COP(=O)(O)O",
   "reaction_energy": 0.63,
   "barrier": 2.3
  }
 ]
}


{
 "reactant": "C=CO.CC(=O)OP(=O)(O)O",
 "reactions_ev": [
  {
   "product": "CC(=O)OP(=O)(O)OCCO",
   "reaction_energy": -0.54,
   "barrier": 1.55,
   "type": "addition"
  }
 ]
}


{
 "reactant": "C=CO.CCCC(=O)OP(=O)(O)O",
 "reactions_ev": [
  {
   "product": "CCCC(=O)OP(O)(O)(O)CC=O",
   "reaction_energy": 0.49,
   "barrier": 1.16,
   "type": "addition"
  }
 ]
}


{
 "reactant": "NCC(=O)OP(=O)(O)O.O",
 "reactions_ev": [
  {
   "product": "NCC(=O)O.O=P(O)(O)O",
   "reaction_energy": -0.26,
   "barrier": 0.8
  },
  {
   "product": "NCC(O)(O)OP(=O)(O)O",
   "reaction_energy": -0.47,
   "barrier": 1.3,
   "type": "addition"
  }
 ]
}